Calculated reactions, lowest barriers found (electronic energies, gas phase; relative to separate molecules; products apart, ions in contact; closed-shell steps only)

NCC1=CC1=O
- C#CCN.[C-]#[O+]: Ea = 33.6 ± 0.4 kcal/mol   reaction energy -5.7 ± 0.4 kcal/mol  (retro-[2+1] cycloaddition)
- C=N.OC1=C=C1: Ea = 57.5 ± 0.5 kcal/mol   reaction energy +58.5 ± 0.4 kcal/mol
- OC1=CC12CN2: Ea = 66.6 ± 0.4 kcal/mol   reaction energy +37.6 ± 0.4 kcal/mol
- N/C=C1C=C\1O: Ea = 75.2 ± 0.4 kcal/mol   reaction energy +23.3 ± 0.4 kcal/mol  ([1,5] hydrogen shift)

N/C=C1\ONC1=O
- N=C1OC(N)C1=O: Ea = 23.4 ± 2.1 kcal/mol   reaction energy -34.5 ± 0.5 kcal/mol  ([3,3] sigmatropic shift)

COC(=S)CON
- C=C(S)OC.N=O: Ea = 50.5 ± 0.5 kcal/mol   reaction energy +38.7 ± 0.5 kcal/mol
- CSC(=O)CON: Ea = 52.2 ± 0.5 kcal/mol   reaction energy -12.5 ± 0.5 kcal/mol  ([1,3] shift of a group)
- COC1(S)CON1: Ea = 52.6 ± 0.5 kcal/mol   reaction energy +19.4 ± 0.5 kcal/mol
- COC(=S)C=O.N: Ea = 55.5 ± 0.5 kcal/mol   reaction energy -29.8 ± 0.5 kcal/mol  (loss of ammonia)
- CO/C(S)=C/ON: Ea = 56.1 ± 0.5 kcal/mol   reaction energy +18.0 ± 0.5 kcal/mol
- CO/C(S)=C\ON: Ea = 63.5 ± 0.5 kcal/mol   reaction energy +16.8 ± 0.5 kcal/mol  ([1,3] hydrogen shift)
- CO[C@@H]1S[C@@H]1ON: Ea = 68.5 ± 0.5 kcal/mol   reaction energy +14.1 ± 0.5 kcal/mol
- C[O-].NOCC#[S+]: Ea = 97.8 ± 2.1 kcal/mol   reaction energy +94.7 ± 2.1 kcal/mol  (dissociation)

CCC[C@@H]1CC[C@H]1N
- C=C(N)C(C)CCC: Ea = 83.6 ± 2.1 kcal/mol   reaction energy -8.3 ± 0.6 kcal/mol
- CCCCCCC=N: Ea = 88.1 ± 0.6 kcal/mol   reaction energy -6.3 ± 0.6 kcal/mol
- CCCC(C=N)CC: Ea = 88.2 ± 0.6 kcal/mol   reaction energy -6.8 ± 0.6 kcal/mol

C#CN1C=NN1.CC#COCN
- C=C=C(OCN)C(=C)N1C=NN1: Ea = 30.2 ± 0.9 kcal/mol   reaction energy -54.7 ± 0.8 kcal/mol  (addition)

C=C(F)N(O)S.Cn1[nH]n(F)occ1N
- CN1NN(F)O[C@@H]([C@@](C)(F)N(O)S)C1=N: Ea = 25.4 ± 1.1 kcal/mol   reaction energy -41.9 ± 1.1 kcal/mol  (addition)